Easiest reactions found, calculated (electronic energies, gas phase; products apart; closed-shell steps only; ±0.6 kcal/mol)

From NC(=O)C1(N)CC=NN1

| product | barrier (kcal/mol) | reaction energy (kcal/mol) | kind |
|---|---|---|---|
| N.NC(=O)C1=NN=CC1 | 49.0 | 12.6 | loss of ammonia |
| N=C(O)C1(N)CC=NN1 | 51.0 | 14.4 | [1,3] hydrogen shift |
| C=C/N=[NH+]/C(N)=C(\N)[O-] | 54.0 | 30.2 | ring opening |
| N[C@]1(O)N2N=CC[C@]21N | 54.6 | 39.5 |  |
| N=C(C/C=N\N)C(N)=O | 58.2 | 15.5 |  |
| N=NCCC(=N)C(N)=O | 60.0 | 18.6 |  |
| N.NC(=O)c1ccn[nH]1 | 63.6 | -8.8 | loss of ammonia |
| N=NC1CC(N)=C(N)O1 | 72.3 | 40.0 | [3,3] sigmatropic shift |